Isomers by computed energy, kcal/mol (electronic energies, gas phase; best shapes found; ±0.5 kcal/mol)

isomer,energy
CO/C(=N/C(C)=N/N)C(C)N,0.0
CO[C@@H]1N=C(C)N(N)C[C@@H]1N,0.7
CO/C=N/C(C)N(N)CC=N,21.2

isomer,energy
CC12CCCP1C2,0.0
C=C1CCCPC1,0.1
C[C@@]12CPC[C@@H]1C2,9.7
C1CP[C@@H]2C[C@@H]2C1,11.6
C=C(C)CCC=P,23.6

isomer,energy
F[C@@H]1CCO[C@@H]1F,0.0
C=CC(O)C(F)F,8.5
OCCC=C(F)F,14.8
FC(F)C1CCO1,18.3

isomer,energy
C=NN=C=CC(C)=C=O,0.0
C=NN=C=C=C(C)C=O,7.1
C/N=N\C#CC(C)=C=O,14.4